Computed activation energies (gas phase, electronic energies; relative to separate molecules; closed-shell steps only; machine-learned potential)

reaction, barrier (kcal/mol)
OOC1=NC(O)(F)C1 -> O=C1CC(O)(F)N1O | 34 ± 2
OOC1=NC(O)(F)C1 -> C=C(/N=C(\O)F)OO | 40 ± 1
OOC1=NC(O)(F)C1 -> N=C(CC(=O)F)OO | 55 ± 1
COC1(C)C=C=CN=C1 -> C#C/C=N\C=C(/C)OC | 24 ± 1
C=NCOCO.CNCCN=N -> CNC/C=N/NCNCOCO | 36 ± 1
CCO[C@H]1N[C@H](C)[C@]1(C)S -> CCO.C[C@H]1N=C[C@@]1(C)S | 59 ± 1
CCO[C@H]1N[C@H](C)[C@]1(C)S -> C/C=C(/C)S.CCOC=N | 65 ± 1
CCO[C@H]1N[C@H](C)[C@]1(C)S -> CCNC(OCC)C(C)=S | 66 ± 1
CCO[C@H]1N[C@H](C)[C@]1(C)S -> CCOCNC(C)C(C)=S | 70 ± 1
CCO[C@H]1N[C@H](C)[C@]1(C)S -> C=C1[C@@H](C)N[C@@H]1OCC.S | 75 ± 1
CCO[C@H]1N[C@H](C)[C@]1(C)S -> C=C[C@](C)(S)[C@H](N)OCC | 75 ± 1
COC#CB(C)C(C)C -> COC1=C(C)B1C(C)C | 72 ± 1
COC#CB(C)C(C)C -> CO/C=C1/CB1C(C)C | 78 ± 2
COC#CB(C)C(C)C -> C#CB(C)C(C)C.C=O | 78 ± 2
C=C(C)C1CCCCP1C -> C=PCCCCC=C(C)C | 55 ± 1
C=C(C)C1CCCCP1C -> C/P=C\CCCC=C(C)C | 63 ± 1
C=C(C)C1CCCCP1C -> CC(C)=CC1CCCP1C | 83 ± 1
C=C(C)C1CCCCP1C -> C.C=C(C)C1=PCCCC1 | 99 ± 1
C=C(C)C1CCCCP1C -> C.C=C(C)C1CCCC=P1 | 104 ± 1
C=C(C)C1CCCCP1C -> C.C#CC1CCCCP1C | 123 ± 1
OC1=C2CN2CN1 -> O=C1NCN2CC12 | 23 ± 1
OC1=C2CN2CN1 -> C=C1[N-]C[NH+]=C1O | 23 ± 1
OC1=C2CN2CN1 -> OC1=C2C[NH+]2C[N-]1 | 63 ± 1
CC#C/C(C(C)=O)=C(\N)CN -> CC=C=C(C(=N)CN)C(C)=O | 47 ± 1